Lowest calculated barriers found (electronic energies, gas phase; reactants and products apart; closed-shell steps only; from a machine-learned potential, ±3 kJ/mol)

{"reactant": "CO/C(C)=C(/NO)SN", "reactions_kj_mol": [{"product": "C=C(OC)C(=S)NO.N", "barrier": 227, "reaction_energy": -53, "type": "loss of ammonia"}, {"product": "COC(C)(N)C(=S)NO", "barrier": 244, "reaction_energy": -129, "type": "[1,3] shift of a group"}]}
{"reactant": "Br.C#C/C=C\\O", "reactions_kj_mol": [{"product": "Br.C=C=CC=O", "barrier": 50, "reaction_energy": -25}, {"product": "C=C=CC(O)Br", "barrier": 103, "reaction_energy": -61, "type": "addition"}, {"product": "C#CCC(O)Br", "barrier": 106, "reaction_energy": -62, "type": "addition"}, {"product": "OCC=C=CBr", "barrier": 176, "reaction_energy": -35, "type": "addition"}]}
{"reactant": "CC1=NC(=O)C(Cl)(Cl)NC1", "reactions_kj_mol": [{"product": "CC1=NC(=O)C(Cl)=NC1.Cl", "barrier": 109, "reaction_energy": 31, "type": "loss of hydrogen chloride"}, {"product": "C=C1CNC(Cl)(Cl)C(=O)N1", "barrier": 279, "reaction_energy": -21, "type": "[1,3] hydrogen shift"}, {"product": "CC1=NC2(O)N(C1)C2(Cl)Cl", "barrier": 289, "reaction_energy": 97}, {"product": "C/C(C=N)=N/C(O)=C(Cl)Cl", "barrier": 380, "reaction_energy": 109}]}